Calculated reactions, lowest barriers found (electronic energies, gas phase; reactants and products apart; closed-shell steps only; from a machine-learned potential)

C=C1CON1S.N#CC=C=CN

| product | reaction energy (kcal/mol) | barrier (kcal/mol) |
|---|---|---|
| C#C[C@@H](N)[C@@]1(CC#N)CON1S | -22.6 ± 0.8 | 47.7 ± 0.8 |
| C#C[C@@H](N)C[C@@]1(C#N)CON1S | -19.0 ± 0.8 | 49.7 ± 0.9 |
| C#C[C@@H](N)C[C@]1(C#N)CON1S | -17.7 ± 0.8 | 53.7 ± 0.9 |

---

CC(N)C1CC1.N#C/C=C/CN

| product | reaction energy (kcal/mol) | barrier (kcal/mol) |
|---|---|---|
| N=C=C[C@@H](CN)C[C@H](N)C1CC1 | 5.5 ± 0.8 | 85.9 ± 0.8 |

---

N[C@@H](O)[C@H]1ON=C[C@]1(Cl)CBr

| product | reaction energy (kcal/mol) | barrier (kcal/mol) |
|---|---|---|
| N.O=C[C@H]1ON=C[C@]1(Cl)CBr | 15.5 ± 0.8 | 39.7 ± 0.8 |
| N/C=C1\ON=CC1(Cl)CBr.O | 12.9 ± 0.8 | 60.1 ± 0.8 |
| N[C@H]1O[C@@H]2NO[C@H]1[C@@]2(Cl)CBr | 9.3 ± 0.8 | 65.2 ± 0.8 |
| N=C[C@H]1ON=C[C@]1(Cl)CBr.O | 16.9 ± 0.8 | 66.2 ± 0.8 |
| N[C@@H](O)[C@H]1ON[C][C@]1(Cl)CBr | 35.3 ± 0.8 | 77.9 ± 0.8 |

---

COP(=O)(O)O.Nc1ccccc1

| product | reaction energy (kcal/mol) | barrier (kcal/mol) |
|---|---|---|
| COP(O)(O)(O)Nc1ccccc1 | 15.6 ± 0.9 | 33.8 ± 0.9 |
| COP(=O)(O)OC1C=CC=C(N)C1 | 16.4 ± 0.9 | 41.1 ± 0.9 |
| COP(O)(O)(O)C1C=CC=CC1=N | 44.6 ± 0.9 | 47.1 ± 0.9 |
| COP1(O)(O)OC2C=CC1C(N)=C2 | 55.8 ± 0.9 | 71.2 ± 0.9 |

---

C[BH2-]OC(=[NH2+])CP(C)C

| product | reaction energy (kcal/mol) | barrier (kcal/mol) |
|---|---|---|
| CBOC(N)CP(C)C | -14.8 ± 0.6 | 19.8 ± 0.6 |
| C[BH2-][OH+]C(=N)CP(C)C | 25.8 ± 0.6 | 53.8 ± 0.6 |
| C=C(N)[OH+][BH2-]C.C=PC | 68.2 ± 0.6 | 65.5 ± 0.6 |
| C=PC.C[BH2-]OC(C)=[NH2+] | 31.1 ± 0.6 | 79.2 ± 2.1 |
| CP(C)C.[NH2+]=C1C[BH2-]O1 | 18.2 ± 0.6 | 106.2 ± 0.6 |

---

CN(S)CCC(=O)Cl

| product | reaction energy (kcal/mol) | barrier (kcal/mol) |
|---|---|---|
| C[N+]1([S-])CCC1=O.Cl | 31.2 ± 0.6 | 26.9 ± 0.6 |
| CN1CCC(O)(Cl)S1 | 2.0 ± 0.6 | 50.7 ± 0.6 |
| CN(S)CC=C=O.Cl | 27.9 ± 0.6 | 51.2 ± 0.6 |
| CN(CCC=O)SCl | 3.8 ± 0.6 | 65.4 ± 2.1 |
| CN(S)C/C=C(/O)Cl | 19.1 ± 0.6 | 78.3 ± 0.6 |

---

O=C/C=C1\CC=N1

| product | reaction energy (kcal/mol) | barrier (kcal/mol) |
|---|---|---|
| C=CN=C=CC=O | -1.6 ± 0.5 | 36.8 ± 0.5 |
| O/C=C\C1=NC=C1 | 28.0 ± 0.5 | 49.1 ± 0.5 |
| O=CCC1=CC=N1 | 36.0 ± 0.5 | 87.6 ± 0.5 |

---

O=C=C(F)CC1=NN1

| product | reaction energy (kcal/mol) | barrier (kcal/mol) |
|---|---|---|
| C=C(F)C(=O)NC#N | -81.8 ± 0.6 | 14.2 ± 0.6 |
| N=C1NC1C(F)=C=O | -22.4 ± 0.6 | 48.7 ± 2.1 |